Computed reactions and their energies (gas phase, electronic energies; products apart; closed-shell steps only; ±0.6 kcal/mol)

reactant: NC1=[CH:1]C[C@H]2[C@@H:2]([NH2:3])[C@@:4]12Cl
product: NC1=[C:4](Cl)C([CH:2]=[NH:3])C[CH2:1]1
bonds: broken C2–C4, N3–H5; formed C1–H5
reaction energy: -12.7 kcal/mol

reactant: NC1=[CH:1][CH2:2][C@H:3]2[C@@H](N)[C@@:4]12Cl
product: NC1=[C:4](Cl)C(N)[CH:3]=[CH:2][CH2:1]1
bonds: broken C2–H5, C3–C4; formed C1–H5
reaction energy: -14.5 kcal/mol

reactant: C/N=C(/N)[CH2:1][O:2][NH:3]C
product: C/N=C(/N)[CH:1]=[O:2].C[NH2:3]
bonds: broken C1–H4, O2–N3; formed N3–H4
reaction energy: -24.5 kcal/mol

reactant: C/N=C(/N)C[O:1][NH:2][CH3:3]
product: C/N=C(/N)C[OH:1].[NH:2]=[CH2:3]
bonds: broken O1–N2, C3–H4; formed O1–H4
reaction energy: -17.9 kcal/mol